Retro-[4+2] cycloaddition, calculated (gas phase, no zero-point energy; products apart; closed-shell steps only; ±3 kJ/mol)

(reaction energy, barrier; kJ/mol)
- O=C1C=NCC(=S)O1 → C=NC=C=O.O=C=S: 50, 197
- CC1(C)C(=O)N=NCC1F → C=NN=C=O.CC(C)=CF: 96, 229
- CC(Cl)C1=C=CSCC1 → C#CC(=C)C(C)Cl.C=S: 125, 178
- CNC1=CCCC(C)N1 → C=CC.C=CC(=N)NC: 132, 248
- CC1(F)CNC=C=C1N → C=C(C)F.N=CC#CN: 94, 254
- N#CC1=NCOCO1 → C=NC(=O)C#N.C=O: 108, 146